Isomers by computed energy, kcal/mol (gas phase, electronic energies; best shapes found; machine-learned potential)

| isomer | energy |
|---|---|
| CC[C@@]1(C)OCC[C@H](C)[C@H]1O | 0.0 |
| CC/C(C)=C(/O)C(C)CCO | 11.2 ± 0.4 |
| CC[C@@H](C)OCC[C@H](C)C=O | 12.2 ± 0.4 |
| CCCCOC(C)(C=O)CC | 14.1 ± 0.4 |

| isomer | energy |
|---|---|
| C[C@@H]1O[C@@]12CC2=S | 0.0 |
| CC1OC2=C(C2)S1 | 6.3 ± 0.5 |
| C/C=[S+]\C1=C([O-])C1 | 7.7 ± 0.5 |
| C/C=[O+]\C1=C([S-])C1 | 30.8 ± 2.1 |

| isomer | energy |
|---|---|
| C#CC(C)(CC)C(C)=N | 0.0 |
| C#CC(C)(CC)C(=C)N | 4.2 ± 0.6 |
| C#CC(C)(CC)C(=[CH-])[NH3+] | 72.8 ± 0.6 |

| isomer | energy |
|---|---|
| NC(=O)C([O-])C(F)(F)F | 0.0 |
| N/C([O-])=C\OC(F)(F)F | 17.1 ± 0.6 |
| [NH-]/C(O)=C\OC(F)(F)F | 29.6 ± 0.6 |
| N/C(O)=[C-]\OC(F)(F)F | 54.0 ± 0.6 |

| isomer | energy |
|---|---|
| C/C=C/C(=O)N(C)C | 0.0 |
| C=C/C=C(\O)N(C)C | 20.9 ± 0.6 |
| CC1C=C(N(C)C)O1 | 34.4 ± 0.6 |
| CC=C=C([O-])[NH+](C)C | 55.3 ± 0.6 |

| isomer | energy |
|---|---|
| C=CC1CCCN1[SiH3] | 0.0 |
| C=C=CN([SiH3])CCC | 25.7 ± 0.6 |
| C=C[CH-][N+](=[SiH2])CCC | 37.4 ± 0.6 |

| isomer | energy |
|---|---|
| CCC1=C(C)C(C)N=C1 | 0.0 |
| CCC1(C)C=NC=C1C | 4.8 ± 0.6 |
| CCC1=CN=CC1(C)C | 5.2 ± 0.6 |
| C/C=C1/C=NCC1(C)C | 5.4 ± 0.6 |
| CC1(C)CN=CC12CC2 | 15.0 ± 0.6 |

| isomer | energy |
|---|---|
| C[C@@H]1N=CO[C@@H]1N(C)C | 0.0 |
| C=CC(NC=O)N(C)C | 4.0 ± 0.6 |
| C=CC(OC=N)N(C)C | 16.8 ± 0.6 |

| isomer | energy |
|---|---|
| CCC(=O)C=C1CCCC1 | 0.0 |
| CC/C(O)=C/C1=CCCC1 | 8.0 ± 0.4 |
| CCC1=C[C@@H]2CCC[C@H]2O1 | 17.8 ± 0.4 |

| isomer | energy |
|---|---|
| C[C@@H]1N=CO[C@H]1CCl | 0.0 |
| O=CNC/C=C/CCl | 1.8 ± 0.6 |
| C=CC(CCl)NC=O | 2.3 ± 0.6 |
| C=CC(CCl)OC=N | 17.7 ± 0.6 |